Calculated start, saddle point and product (gas phase, no zero-point energy; from a machine-learned potential, ±0.5 kcal/mol)

CC1(S)NCCS1 → CC1([S-])[NH2+]CCS1 ([1,3] hydrogen shift)

16
reactant, positions in Å
C -1.4 0.8 1.4
C -0.3 -0.0 0.7
S 0.7 -0.9 2.0
N 0.5 0.8 -0.1
C 1.2 -0.1 -1.1
C 0.2 -1.0 -1.7
S -1.0 -1.4 -0.4
H -2.1 0.1 2.0
H -2.0 1.2 0.6
H -1.0 1.5 2.0
H 1.0 0.1 2.7
H -0.1 1.5 -0.6
H 2.0 -0.6 -0.5
H 1.7 0.6 -1.8
H -0.3 -0.5 -2.5
H 0.6 -1.9 -2.0

16
transition state, 30.8 kcal/mol above the reactant
C -1.6 0.7 1.3
C -0.5 -0.2 0.7
S 0.4 -1.1 2.0
N 0.7 0.6 0.2
C 1.0 0.2 -1.2
C 0.5 -1.2 -1.3
S -1.2 -1.1 -0.7
H -2.4 0.1 1.7
H -2.0 1.4 0.5
H -1.2 1.4 2.1
H 1.3 0.0 1.2
H 0.5 1.6 0.3
H 2.1 0.3 -1.3
H 0.6 0.9 -1.9
H 0.5 -1.5 -2.4
H 1.1 -1.9 -0.8

16
product, 20.7 kcal/mol relative to the reactant
C -1.5 0.7 1.5
C -0.5 -0.2 0.8
S 0.5 -1.2 1.8
N 0.5 0.8 0.0
C 1.2 0.0 -1.0
C 0.4 -1.2 -1.4
S -1.3 -0.9 -0.7
H -2.2 0.0 2.0
H -2.1 1.3 0.8
H -1.1 1.3 2.3
H 1.1 1.1 0.8
H -0.0 1.6 -0.4
H 2.2 -0.2 -0.6
H 1.3 0.7 -1.9
H 0.3 -1.4 -2.4
H 0.8 -2.1 -0.9

Bond lengths, start to saddle to product (Å; atoms in order): S3–H11 1.34, 1.65, 2.59; N4–H11 2.87, 1.29, 1.02